Calculated reaction path (gas phase, electronic energies; machine-learned potential, ±0.6 kcal/mol)

C=C(NCC)C(C)(O)Cl → C=C(NCC)C(C)=O.Cl (loss of hydrogen chloride)

Start (Å)
C 0.94 -0.16 -1.35
C 0.00 -0.43 -0.43
N -0.85 0.50 0.13
C -0.92 1.85 -0.42
C 0.18 2.74 0.14
C -0.07 -1.81 0.19
C 0.42 -1.84 1.62
O 0.61 -2.76 -0.52
Cl -1.86 -2.30 0.22
H 1.65 -0.92 -1.65
H 1.05 0.82 -1.78
H -1.75 0.10 0.37
H -1.89 2.26 -0.15
H -0.87 1.82 -1.51
H 0.12 3.74 -0.31
H 0.08 2.84 1.22
H 1.16 2.33 -0.07
H -0.13 -1.14 2.23
H 1.48 -1.57 1.61
H 0.31 -2.85 2.02
H 0.37 -2.67 -1.45

Saddle point (Å), 27.8 kcal/mol above the start
C 0.98 -0.14 -1.40
C 0.12 -0.41 -0.39
N -0.77 0.45 0.22
C -0.94 1.78 -0.35
C 0.14 2.74 0.13
C 0.33 -1.71 0.27
C 0.58 -1.78 1.72
O 0.51 -2.77 -0.42
Cl -2.16 -2.20 -0.79
H 1.68 -0.90 -1.72
H 1.03 0.83 -1.85
H -1.65 -0.05 0.33
H -1.91 2.13 -0.03
H -0.95 1.73 -1.44
H 0.00 3.72 -0.32
H 0.08 2.85 1.21
H 1.14 2.38 -0.12
H 0.01 -1.02 2.23
H 1.64 -1.57 1.88
H 0.36 -2.78 2.09
H -0.21 -2.71 -1.14

Product (Å), 3.4 kcal/mol from the start
C 0.46 -0.16 -1.48
C 0.02 -0.35 -0.23
N -0.44 0.64 0.63
C -0.64 1.98 0.13
C 0.65 2.78 0.11
C 0.14 -1.72 0.36
C 0.24 -1.84 1.86
O 0.17 -2.72 -0.34
Cl -1.29 -3.07 -3.10
H 0.87 -1.00 -2.03
H 0.44 0.80 -1.96
H -1.19 0.32 1.23
H -1.36 2.47 0.78
H -1.09 1.96 -0.87
H 0.48 3.78 -0.29
H 1.05 2.87 1.12
H 1.41 2.29 -0.50
H -0.73 -1.60 2.32
H 0.96 -1.13 2.26
H 0.51 -2.86 2.12
H -0.63 -2.90 -2.00

Bond lengths, start to saddle to product (Å; atoms in order): C6–Cl9 1.85, 2.75, 3.99; O8–H21 0.96, 1.01, 1.86; Cl9–H21 2.82, 2.05, 1.29